Loss of ethane, calculated (electronic energies, gas phase; products apart; closed-shell steps only; machine-learned potential)

reaction energy, barrier in eV
C=C/C(=C/OC)C(O)CC → C=C/C(C=O)=C/OC.CC: +0.52 ± 0.02, 4.19 ± 0.02
C/C=C\C(C)CC → C=C/C=C/C.CC: +0.83 ± 0.01, 3.16 ± 0.09
C=CC[C@H](C)[C@@](N)(O)CC → C=CCC(C)C(=N)O.CC: +0.35 ± 0.03, 4.18 ± 0.03
C=CC[C@H](C)[C@@](N)(O)CC → C=CCC(C)C(N)=O.CC: -0.15 ± 0.03, 3.47 ± 0.03
CC[C@](C)(O)[Si@H](C)N → CC.CC(=O)[SiH](C)N: +0.55 ± 0.02, 3.80 ± 0.03
CCN1C=CC=CC1 → CC.c1ccncc1: -0.68 ± 0.03, 2.83 ± 0.09
CCC1N=C(Br)CO1 → Brc1cocn1.CC: +0.42 ± 0.02, 3.43 ± 0.02
CCSC=O → CC.O=C=S: -0.48 ± 0.02, 3.57 ± 0.09
CC[C@H](S)[C@](C)(N)F → CC.CC(N)(F)C=S: +1.14 ± 0.02, 3.62 ± 0.02
CCC(O)C(=O)SCCN → CC.NCCSC(=O)C=O: +0.86 ± 0.03, 4.06 ± 0.03